Isomers, calculated energies in kJ/mol (gas phase, electronic energies; best shapes found; ±2 kJ/mol)

| isomer | energy |
|---|---|
| C#CC(=S)C(C)=O | 0 |
| CC(=O)C#CC=S | 1 |
| C/C([O-])=C1/C2=C[S+]21 | 246 |
| C[C@@]12O[C@@]13[CH-][S+]=C23 | 257 |

| isomer | energy |
|---|---|
| C[SiH](C)CC=S | 0 |
| C=C(S)[SiH](C)C | 9 |
| C[SiH](C)/C=C\S | 15 |